Lowest calculated barriers found (electronic energies, gas phase; reactants and products apart; closed-shell steps only; from a machine-learned potential)

From C=C1CC1Cl.ClC1=CCOC1
* C[C@@]1([C@@]2(Cl)C=COC2)C[C@H]1Cl, activation energy 33 ± 1 kcal/mol, ΔE = -45 ± 1 kcal/mol  (addition)
* Cl[C@@H]1C[C@@H]1C[C@@]1(Cl)C=COC1, activation energy 33 ± 1 kcal/mol, ΔE = -43 ± 1 kcal/mol  (addition)

---

From CC/N=C/C(C)(N)CC
* CCN[C@@H]1N[C@]1(C)CC, activation energy 60 ± 1 kcal/mol, ΔE = 16 ± 1 kcal/mol
* C=C.CCN/C=C(\C)N, activation energy 60 ± 1 kcal/mol, ΔE = 32 ± 1 kcal/mol  (loss of ethylene)
* CC.CC/N=C/C(C)=N, activation energy 101 ± 1 kcal/mol, ΔE = 14 ± 1 kcal/mol  (loss of ethane)

---

From CN[C@@H](ONO)[C@@H](O)CN
* CN[C@@H](O)[C@@H](O)CN.N=O, activation energy 47 ± 1 kcal/mol, ΔE = -3 ± 2 kcal/mol
* CNC(/C=C/N)ONO.O, activation energy 76 ± 1 kcal/mol, ΔE = 9 ± 1 kcal/mol  (loss of water)
* CNCONO.NCC=O, activation energy 94 ± 1 kcal/mol, ΔE = 19 ± 1 kcal/mol

---

From C=NC[SiH2]N.CC#CCC=N
* CC#C/C=C/NCNC[SiH2]N, activation energy 28 ± 1 kcal/mol, ΔE = -17 ± 1 kcal/mol  (addition)
* C/C(=C\CC=N)C/N=C/[SiH2]N, activation energy 34 ± 1 kcal/mol, ΔE = -34 ± 1 kcal/mol  (addition)
* CC#CCCNC/N=C/[SiH2]N, activation energy 35 ± 1 kcal/mol, ΔE = -14 ± 1 kcal/mol  (addition)
* C=NC[SiH](N)/C(=C\C)CC=N, activation energy 46 ± 1 kcal/mol, ΔE = -43 ± 1 kcal/mol  (addition)